Calculated barriers (electronic energies, gas phase; relative to separate molecules; closed-shell steps only)

C=C1[C@H:1]2[CH2:2]C(C)=N[C@@H:3]1[O:4]2>>C=C([CH:1]=[O:4])/[CH:3]=N\C(C)=[CH2:2]
broken C1–C2, C3–O4
Ea = 42.7 ± 2.1 kcal/mol

FC/[CH:2]=C\[NH2:1].NC(O)C1[CH:3]=[CH:4]1>>N[C@@H](O)[C@@H]1[C@H:3]([C@H:2](C=[NH:1])CF)[CH2:4]1
broken N1–H5; formed C2–C3, H5–C4
Ea = 29.4 ± 0.8 kcal/mol

COC[C:1](O)([CH3:2])[CH2:3]C=[NH:4]>>C(=[CH2:3])[NH2:4].COC[C:1](O)=[CH2:2]
broken C1–C3, C2–H5; formed N4–H5
Ea = 58.4 ± 0.6 kcal/mol

COC[C:1](C)([OH:2])[CH2:3]C=N>>COC/[C:1](C)=[CH:3]\C=N.[OH2:2]
broken C1–O2, C3–H4; formed O2–H4
Ea = 67.1 ± 0.6 kcal/mol

COCC(C)(O)[CH2:1]C=[NH:2]>>COCC(C)(O)/[CH:1]=C/[NH2:2]
broken C1–H3; formed N2–H3
Ea = 67.3 ± 0.6 kcal/mol

COC[C:1](CC=N)([CH3:2])[OH:3]>>COC[C:1](CC=N)=[CH2:2].[OH2:3]
broken C1–O3, C2–H4; formed O3–H4
Ea = 71.7 ± 0.6 kcal/mol

COC[C:1](C)([OH:2])[CH2:3]C=N>>COC[C:1](C)=[O:2].N=C[CH3:3]
broken C1–C3, O2–H4; formed C3–H4
Ea = 88.8 ± 0.6 kcal/mol

CO[CH2:1][C:2](C)(CC=N)[OH:3]>>CO[CH3:1].C[C:2](CC=N)=[O:3]
broken C1–C2, O3–H4; formed C1–H4
Ea = 96.6 ± 0.6 kcal/mol

CC(=C=C[OH:1])[N:2](C)C>>CC(=C=C[O-:1])[NH+:2](C)C
broken O1–H3; formed N2–H3
Ea = 33.9 ± 0.6 kcal/mol

CC(N(C)[CH3:2])=[C:1]=CO>>C[C-]([N+](C)=[CH2:2])/[CH:1]=C\O
broken C2–H3; formed C1–H3
Ea = 35.8 ± 0.6 kcal/mol

CC(N(C)C)=[C:1]=C[OH:2]>>C/C(N(C)C)=[CH:1]\C=[O:2]
broken O2–H3; formed C1–H3
Ea = 37.2 ± 0.6 kcal/mol

CN(C)C(=C=[CH:2][OH:3])[CH3:1]>>CN(C)C(C#[CH:2])=[CH2:1].[OH2:3]
broken C1–H4, C2–O3; formed O3–H4
Ea = 61.7 ± 0.6 kcal/mol

CP[C:1]1(N)C(=O)[CH2:2]1>>CP[C:1](=[NH2+])C([O-])=[CH2:2]
broken C1–C2
Ea = 9.8 ± 0.5 kcal/mol

N[C:3]1([PH:2][CH3:1])CC1=[O:4]>>N[C:3]1=C([OH:4])C1.[CH2:1]=[PH:2]
broken C1–H5, P2–C3; formed O4–H5
Ea = 56.8 ± 0.5 kcal/mol

C=C1C[C@:1]2([CH3:2])C[C@H]1[CH2:3]2>>C=C1C[C:1](=[CH2:2])CC1[CH3:3]
broken C1–C3, C2–H4; formed C3–H4
Ea = 90.0 ± 0.4 kcal/mol

C/C=C1/C[CH:1]([CH3:2])[B:3]1C>>C/C=C(/C[CH:1]=[CH2:2])[BH:3]C
broken C1–B3, C2–H4; formed B3–H4
Ea = 27.1 ± 0.6 kcal/mol

C/C=[C:1]1/C[CH:2](C)[B:3]1C>>C/C=[CH:1]/C/[C:2](C)=[B:3]/C
broken C1–B3, C2–H4; formed C1–H4
Ea = 45.0 ± 0.6 kcal/mol

C/C=C1/[CH2:1][CH:2](C)[B:3]1C>>C/C=C(/[CH:1]=[CH:2]\C)[BH:3]C
broken C1–H4, C2–B3; formed B3–H4
Ea = 49.7 ± 0.6 kcal/mol

C/C=C1/C[CH:1](C)[B:2]1[CH3:3]>>C/C=C(/C[CH2:1]C)[B:2]=[CH2:3]
broken C1–B2, C3–H4; formed C1–H4
Ea = 55.9 ± 0.6 kcal/mol

CC[C:1](N)(NN)[S:2]Cl>>CC/[C:1](N)=[NH+]\N.Cl[S-:2]
broken C1–S2
Ea = 19.8 ± 0.6 kcal/mol

CC[C:1](SCl)([NH2:2])[NH:3]N>>CC/[C:1](SCl)=[N:3]/N.[NH3:2]
broken C1–N2, N3–H4; formed N2–H4
Ea = 62.7 ± 0.6 kcal/mol

CC[C:1](N)([NH:2][NH2:3])[S:4]Cl>>CC[C:1](N)=[NH:2].Cl[S:4][NH2:3]
broken C1–S4, N2–N3; formed N3–S4
Ea = 65.0 ± 2.1 kcal/mol

C[CH2:1]C(NN)([NH2:2])[S:3][Cl:4]>>C[C@H:1]1[C@](NN)([NH2:2])[S:3]1.[ClH:4]
broken C1–H5, N2–H6, S3–Cl4; formed C1–S3, N2–H5, Cl4–H6
Ea = 70.8 ± 0.6 kcal/mol